Isomers by computed energy, eV (gas phase, electronic energies; best shapes found; machine-learned potential)

isomer,energy
C=C[Si](C)(C)C(=C)NC,0.00
C=C[Si](C)(C)/C(C)=N\C,0.04 ± 0.03
C=N[C@@]1(C)[C@@H](C)[Si]1(C)C,0.66 ± 0.03
C=N[C@@]1(C)[C@H](C)[Si]1(C)C,0.67 ± 0.03

---

isomer,energy
O=C(Br)[C@@H]1CON[C@H]1S,0.00
O=C(Br)[C@@H]1CO[NH2+][C@H]1[S-],0.92 ± 0.03
O/C(Br)=C/CONC=S,1.03 ± 0.03

---

isomer,energy
CC(=O)OCC(=[NH2+])O,0.00
C=C(O)OCC(=[NH2+])O,1.20 ± 0.02
C[C@@]12[NH2+][C@@](O)(CO1)O2,2.06 ± 0.02
CC(=O)[NH2+]C1(O)CO1,2.22 ± 0.02
CC(=O)O/C=C(/N)[OH2+],2.31 ± 0.02

---

isomer,energy
CC(=O)C1PCCS1,0.00
CC1SCCPC1=O,0.22 ± 0.02
CC1(O)C=PCCS1,0.62 ± 0.02
C=C1SCCPC1O,0.79 ± 0.02
C[C@@]12O[C@@H]1PCCS2,1.15 ± 0.02
C=CP[C@H]1O[C@@]1(C)S,2.09 ± 0.02

---

isomer,energy
C=C(C)C(=C=CNS)NC,0.00
CNC(C#CNS)=C(C)C,0.29 ± 0.03
CNC(C=C=[NH+][S-])=C(C)C,0.37 ± 0.03

---

isomer,energy
C=C(Cl)C=C=O,0.00
O=C1C=C(Cl)C1,0.09 ± 0.02
OC1=CC(Cl)=C1,2.19 ± 0.02

---

isomer,energy
O=C(O)CCC(=O)Cl,0.00
O=C1CCC(Cl)OO1,3.32 ± 0.02
OC1=CCC(Cl)OO1,4.16 ± 0.02
O=C=CCC(Cl)OO,4.40 ± 0.02

---

isomer,energy
COCOC(C)(C#N)NN,0.00
C=C(NN)/C(CO)=N/OC,1.31 ± 0.03
CO/N=C1\COC1(C)NN,1.71 ± 0.03

---

isomer,energy
CC(C)(O)C1CCCC1,0.00
CCC1CCOC1(C)C,0.22 ± 0.02
CCC(CC=O)C(C)C,0.39 ± 0.02
C=CC(CC)C(C)(C)O,0.62 ± 0.02
CCC(CCO)=C(C)C,0.72 ± 0.02
C=C(C)C(CC)CCO,0.86 ± 0.02

---

isomer,energy
C[C@@H]1C[C@@H]2CCNCC2=N1,0.00
CC(C)=NC1=CCCNC1,0.50 ± 0.03
CC1(C)N=C2CNCCC21,0.86 ± 0.03
CC(C)=N[C-]1C=CC[NH2+]C1,2.74 ± 0.03